Calculated barriers (gas phase, electronic energies; machine-learned potential)

reaction, barrier (kcal/mol)
C#COC(CC)OCF>>C/C=C\OCF.C=C=O  31.0 ± 0.6
C#COC(CC)OCF>>C/C=C/OCF.C=C=O  34.4 ± 0.6
C=C(C)C1=CCON1>>C=C/C(=[NH+]\[O-])C(=C)C  30.7 ± 0.6
C=C(C)C1=CCON1>>C=C(C)C(=N)CC=O  40.5 ± 2.1
C=C(C)C1=CCON1>>CC1=C2NOCC2C1  52.8 ± 0.6
C=C(C)C1=CCON1>>C=C(C)[C-]1C=CO[NH2+]1  67.9 ± 0.6